Computed reactions and their energies (electronic energies, gas phase; reactants and products apart; closed-shell steps only; from a machine-learned potential, ±0.6 kcal/mol)

CC1=NOC(N)C(=[CH2:1])/C1=N\[CH3:2] → CC1=NOC(N)C([CH3:1])=C1N=[CH2:2] ([1,5] hydrogen shift): broken C2–H3; formed C1–H3; energy change -3.5 kcal/mol

* * *

C=CC(=[C:1]=C)[O:2][C:3](=C)[SH:4] → C=CC([CH:1]=C)=[O:2].C=[C:3]=[S:4] (fragmentation): broken O2–C3, S4–H5; formed C1–H5; energy change -8.3 kcal/mol

C=C[C:2](=C=[CH2:1])[O:3]C(S)=[CH2:4] → C=C[C:2]#C[CH2:1][CH2:4]C(S)=[O:3] ([3,3] sigmatropic shift): broken C2–O3; formed C1–C4; energy change -29.7 kcal/mol

C=C=[C:1](C=[CH2:2])[O:3]C(S)=[CH2:4] → C=C=[C:1]=C[CH2:2][CH2:4]C(S)=[O:3] ([3,3] sigmatropic shift): broken C1–O3; formed C2–C4; energy change -20.2 kcal/mol

C=C=C(OC(=[CH2:3])[SH:4])[CH:1]=[CH2:2] → C=C=C1OC(=[S:4])[CH2:3][CH2:2][CH2:1]1 (rearrangement): broken S4–H5; formed C1–H5, C2–C3; energy change -27.8 kcal/mol

C=C[C:2](=C=[CH2:1])O[C:3](S)=[CH2:4] → C=C[C@:2]1(C#[CH:1])O[C@@:3]1(S)[CH3:4] (rearrangement): broken C1–H5; formed C2–C3, C4–H5; energy change 2.9 kcal/mol

* * *

CC(=S)[C@@H]1C[N:1](C=[O:2])[C@@:3]1(C)[OH:4] → CC(=S)C(C/[N:1]=C\[OH:2])[C:3](C)=[O:4] (rearrangement): broken N1–C3, O4–H5; formed O2–H5; energy change -0.3 kcal/mol

CC(=[S:1])[C@@H:2]1CN(C=O)[C@@:3]1(C)[OH:4] → C/C([SH:1])=[CH:2]\CN(C=O)[C:3](C)=[O:4] (rearrangement): broken C2–C3, O4–H5; formed S1–H5; energy change -17.0 kcal/mol

CC(=[S:1])[C@@H:2]1CN(C=O)[C@:3]1(O)[CH3:4] → C/C([SH:1])=[CH:2]\CN(C=O)[C:3](O)=[CH2:4] (rearrangement): broken C2–C3, C4–H5; formed S1–H5; energy change 3.6 kcal/mol

CC(=S)[C@H]1C[N:1](C=O)[C@:2]1(C)[OH:3] → CC(=S)C(C[NH:1]C=O)[C:2](C)=[O:3] (rearrangement): broken N1–C2, O3–H4; formed N1–H4; energy change -13.8 kcal/mol

* * *

C=CC[CH:1]1[CH2:2][O:3][NH:4]1 → C=CC[CH:1]=[NH:4].[CH2:2]=[O:3] (retro-[2+2] cycloaddition): broken C1–C2, O3–N4; energy change -28.0 kcal/mol

* * *

CC1=[CH:1]C[NH:2]N1C → CC1=[N+](C)[N-:2]C[CH2:1]1 (hydrogen shift): broken N2–H3; formed C1–H3; energy change 9.5 kcal/mol

CC1=[CH:1]C[NH:2][N:3]1C → C/C([CH:1]1C[NH:2]1)=[N:3]\C ([1,3] shift of a group): broken N2–N3; formed C1–N2; energy change -2.9 kcal/mol

CC1=CC[NH:1][N:2]1[CH3:3] → C/C(=C/C[NH2:1])[N:2]=[CH2:3] (rearrangement): broken N1–N2, C3–H4; formed N1–H4; energy change -10.2 kcal/mol

* * *

Br[BH-:5]1CC[O+]=[CH:4]1.C[C:1]1(S)[CH2:2][O:3]1 → Br[BH:5]CCO[CH:4]=[O:3].C[C:1](S)=[CH2:2] (exchange): broken C1–O3, C2–O3, C4–B5; formed O3–C4; energy change -36.0 kcal/mol

* * *

C=C(C)C(=O)[C:1](F)([CH3:2])[Cl:3] → C=C(C)C(=O)[C:1](F)=[CH2:2].[ClH:3] (loss of hydrogen chloride): broken C1–Cl3, C2–H4; formed Cl3–H4; energy change 20.2 kcal/mol

C=C(C)C(=O)[C:1](Cl)([CH3:2])[F:3] → C=C(C)C(=O)[C:1](Cl)=[CH2:2].[FH:3] (loss of hydrogen fluoride): broken C1–F3, C2–H4; formed F3–H4; energy change 16.0 kcal/mol

CC(=[CH2:1])[C:2](=O)[C:3](F)(Cl)[CH3:4] → CC([CH3:1])=[C:2]=O.F[C:3](Cl)=[CH2:4] (fragmentation): broken C2–C3, C4–H5; formed C1–H5; energy change 34.2 kcal/mol

C[C:2](C(=O)C(F)(Cl)[CH3:3])=[CH2:1] → C[C@H:2]1C(=O)[C@](F)(Cl)[CH2:3][CH2:1]1 (rearrangement): broken C3–H4; formed C1–C3, C2–H4; energy change -12.8 kcal/mol

* * *

C=CC1=C[C@H:1](SN)[C@@:2]1(C)CN → C=CC(/C=[CH:1]\SN)=[C:2](\C)CN (ring opening): broken C1–C2; energy change -5.8 kcal/mol

NC[C@:3]1([CH3:4])[C@@H](SN)C=[C:2]1C=[CH2:1] → NC[C:3](C(C=[C:2]=C[CH3:1])SN)=[CH2:4] (rearrangement): broken C2–C3, C4–H5; formed C1–H5; energy change 9.9 kcal/mol